Isomers, calculated energies in kcal/mol (gas phase, no zero-point energy; best shapes found; ±0.7 kcal/mol)

CNC(=O)C1=NCNC1=N  0.0
CN/C(O)=C(C#N)/N=C/N  12.5
CNC(=O)/C(C#N)=N/CN  14.8
CNC(=O)/C=N/CNC#N  19.5
CNC(=O)C(=C=N)/N=C/N  24.6

---

CC(CN)CN/N=C\N=C\N  0.0
CC(CN)C/N=N\C=N/CN  27.9
CC(/C=[NH+]/[N-]/C=N\CN)CN  28.5